Calculated relative energies of isomers, kcal/mol (electronic energies, gas phase; best shapes found; from a machine-learned potential, ±0.6 kcal/mol)

isomer,energy
N#CCC1=CO1,0
C#CCC#[N+][O-],5
C#CC=C=NO,10
C1=C2CC2=NO1,21

isomer,energy
C=C(C(C)=O)C(Cl)CF,0
CC(=O)/C=C/C(Cl)CF,0
C[C@]1(O)C=C1[C@H](Cl)CF,42

isomer,energy
FC1=C(C(=S)Br)C(F)C1,0
C=C(F)/C=C(/F)C(=S)Br,2
C=C/C(F)=C(\F)C(=S)Br,2
F[C@@]1(C(=S)Br)[C@H]2C[C@@]21F,31
F[C@@]1(Br)S[C@@]12[C@H]1C[C@@]12F,44

isomer,energy
C[C@H]1CC=N[C@]1(Cl)C=O,0
[C-]#[N+]C(Cl)(C=O)C(C)C,23
C[C@H]1C=CN2[C@H](O)[C@]12Cl,27
C=CC/C=N\C(Cl)=C\O,29
CCC/C=N\C(Cl)=C=O,31